CC(=O)OCC(N)=O with 6 partners: lowest calculated barriers found (gas phase, no zero-point energy; reactants and products apart; closed-shell steps only; machine-learned potential, ±0.04 eV)

| partner | products | barrier (eV) | reaction energy (eV) |
|---|---|---|---|
| acetic acid | CC(=O)OC(C)(O)OCC(N)=O | 0.72 | 0.04 |
| phosphaethene | CPOC(=N)COC(C)=O | 0.93 | -0.95 |
| pyridine | CC(=O)OCC(=N)OC1C=CC=CN1 | 1.13 | 0.83 |
| methanol | COC(N)(O)COC(C)=O | 1.63 | -0.04 |
| nitrone | C=NC.COC(=O)OCC(N)=O | 2.71 | -1.33 |
| N,N-dimethylvinylamine | CC(=O)OCC(=O)NCCN(C)C | 3.56 | -0.59 |